Calculated reaction path (gas phase, no zero-point energy; ±0.6 kcal/mol)

ON1SC=NCC1Br → Br.ON1C=CN=CS1 (loss of hydrogen bromide)

Reactant (Å):
O -0.893 -2.308 0.290
N -0.665 -1.055 -0.301
S 0.770 -1.214 -1.284
C 1.259 0.469 -1.364
N 0.749 1.489 -0.814
C -0.413 1.337 0.039
C -0.601 -0.026 0.674
Br 0.845 -0.344 2.029
H -0.192 -2.407 0.961
H 2.131 0.582 -2.002
H -0.353 2.080 0.831
H -1.305 1.556 -0.554
H -1.505 -0.081 1.272

Transition state (Å), 34.4 kcal/mol above it:
O -0.563 -2.210 0.543
N -0.595 -1.148 -0.338
S 0.518 -1.212 -1.659
C 1.226 0.412 -1.454
N 0.673 1.398 -0.888
C -0.510 1.241 -0.136
C -1.117 -0.018 0.081
Br 0.926 -0.025 2.324
H -0.014 -1.852 1.290
H 2.208 0.512 -1.900
H 0.034 0.969 1.068
H -1.108 2.134 -0.026
H -1.850 -0.123 0.871

Product (Å), at 11.2 kcal/mol:
O -0.480 -2.016 0.581
N -0.920 -1.317 -0.583
S 0.287 -1.160 -1.776
C 1.122 0.258 -1.209
N 0.549 1.187 -0.528
C -0.808 1.077 -0.241
C -1.498 -0.077 -0.213
Br 1.683 0.270 2.507
H 0.068 -1.394 1.088
H 2.186 0.328 -1.411
H 1.433 1.064 1.343
H -1.288 2.000 0.049
H -2.507 -0.141 0.170

Changing bonds at start, saddle and product (Å; atoms numbered as listed): C6-H11 1.09, 1.35, 2.75; C7-Br8 2.01, 3.03, 4.20; Br8-H11 2.96, 1.83, 1.43


C#CC[C@@H]1C(=O)N[C@H]1OC → C#CC/C=C/OC.N=C=O (retro-[2+2] cycloaddition)

Reactant (Å):
O -2.080 0.756 -1.618
C -1.348 0.276 -0.799
N -1.583 -0.318 0.422
C -0.169 -0.407 0.786
C 0.175 0.142 -0.610
O 0.324 -1.689 0.990
C -0.128 -2.251 2.206
C 0.972 1.436 -0.663
C 1.191 1.895 -2.033
C 1.380 2.251 -3.167
H -2.423 -0.330 0.978
H 0.095 0.242 1.627
H 0.617 -0.629 -1.236
H 0.160 -1.627 3.057
H 0.340 -3.226 2.300
H -1.213 -2.376 2.201
H 1.940 1.277 -0.183
H 0.456 2.215 -0.098
H 1.537 2.568 -4.168

Transition state (Å), 42.4 kcal/mol above it:
O -1.792 0.979 -1.348
C -1.451 0.212 -0.487
N -1.930 -0.543 0.455
C 0.430 -0.437 0.818
C 0.366 0.100 -0.463
O 0.538 -1.715 1.008
C 0.046 -2.209 2.263
C 0.891 1.516 -0.679
C 0.980 1.855 -2.096
C 1.099 2.120 -3.264
H -2.948 -0.481 0.411
H 0.340 0.194 1.699
H 0.575 -0.606 -1.260
H 0.413 -1.585 3.077
H 0.423 -3.219 2.360
H -1.039 -2.184 2.218
H 1.887 1.613 -0.246
H 0.241 2.235 -0.178
H 1.175 2.361 -4.295

Product (Å), at 9.3 kcal/mol:
O -1.800 1.924 -0.109
C -2.190 0.828 -0.094
N -2.654 -0.284 0.072
C 0.680 -0.451 0.749
C 1.337 -0.115 -0.358
O 0.564 -1.746 1.145
C -0.157 -1.916 2.354
C 1.432 1.305 -0.837
C 0.854 1.457 -2.176
C 0.375 1.535 -3.279
H -2.537 -1.007 -0.619
H 0.196 0.282 1.386
H 1.810 -0.886 -0.952
H 0.326 -1.378 3.172
H -0.153 -2.979 2.573
H -1.187 -1.572 2.245
H 2.476 1.627 -0.880
H 0.914 1.973 -0.149
H -0.042 1.609 -4.252

Changing bonds at start, saddle and product (Å; atoms numbered as listed): C2-C5 1.54, 1.82, 3.66; N3-C4 1.46, 2.39, 3.41